Clc1ccc(CBr)cc1 with 7 partners: lowest computed barriers found (gas phase, no zero-point energy; relative to separate molecules; from a machine-learned potential, ±4 kJ/mol)

- ozone → ClC1=C[C@@H]2OOO[C@]2(CBr)C=C1 (barrier 47 kJ/mol, reaction energy -100 kJ/mol)
- borane → B[C@@H]1C=C(Cl)C=C[C@H]1CBr (barrier 50 kJ/mol, reaction energy -4 kJ/mol)
- hydroxyborane → OB[C@@H]1C=C(CBr)C=C[C@H]1Cl (barrier 162 kJ/mol, reaction energy -6 kJ/mol)
- 1-methoxybutadiene → CO[C@@H]1C=CC[C@@]2(CBr)C=CC(Cl)=C[C@@H]12 (barrier 156 kJ/mol, reaction energy -22 kJ/mol)
- formaldehyde oxide → ClC1=C[C@@H]2COO[C@]2(CBr)C=C1 (barrier 23 kJ/mol, reaction energy -143 kJ/mol)
- 2-methoxybutadiene → C=C(OC)[C@@H]1C[C@@H]2C=C(CBr)[C@H]1C=C2Cl (barrier 133 kJ/mol, reaction energy 1 kJ/mol)
- isoprene → C=C[C@@]1(C)C[C@H]2C=C(CBr)[C@@H]1C=C2Cl (barrier 146 kJ/mol, reaction energy 16 kJ/mol)